Computed activation energies (electronic energies, gas phase; ±0.03 eV)

Reactions of C/C=C(CSC)\N=C/O
→ CC/C(CSC)=N\C=O: barrier 1.12 eV  ([1,5] hydrogen shift)